Computed reactions and their energies (gas phase, no zero-point energy; reactants and products apart; closed-shell steps only; machine-learned potential, ±0.8 kcal/mol)

Reactions of B1CC=NC1.Cc1nsc(Br)c1Cl
  C=C1C(Cl)=C(Br)[S+]2[BH-]3CNC(C3)N12   ΔE +6.4 kcal/mol
  C=C1C(Cl)=C(Br)SN1C1CBCN1   ΔE +12.9 kcal/mol
  C[C@]1([C@H]2CBC=N2)NSC(Br)=C1Cl   ΔE +4.3 kcal/mol
  CC1=C(Cl)C(Br)SN1B1CC=NC1   ΔE -36.9 kcal/mol
  CC1(N2C=CBC2)NSC(Br)=C1Cl   ΔE -2.9 kcal/mol
  CC1=NS[C@H](Br)[C@@]1(Cl)[C@@H]1CBC=N1   ΔE -3.9 kcal/mol
  CC1=NS[C@H](Br)[C@@]1(Cl)[C@H]1CBC=N1   ΔE -6.1 kcal/mol
  CC1=NS[C@H](Br)[C@@]1(Cl)N1C=CBC1   ΔE -10.3 kcal/mol
  CC1=NS[C@](Br)([C@H]2CBC=N2)[C@H]1Cl   ΔE -6.7 kcal/mol

---

Reactions of C[BH-](C)[O+](C)COCC(C)=O
  C=C(O)COC[O+](C)[BH-](C)C   ΔE +11.5 kcal/mol
  C.C[BH-](C)[O+](C)COC=C=O   ΔE +35.7 kcal/mol

---

Reactions of CC(C)[C@H](O)N1O[C@H](Cl)[C@@H]1Cl
  CC(C)C(O)/N=C/Cl.O=CCl   ΔE -34.2 kcal/mol
  CC(C)C(=O)N[C@@H](Cl)[C@H](O)Cl   ΔE -71.4 kcal/mol
  CC(C)N(C=O)[C@@H](Cl)[C@H](O)Cl   ΔE -59.9 kcal/mol

---

Reactions of CC(C)(C)C(C)(C)F
  C=C(C)C(C)(C)C.F   ΔE +17.4 kcal/mol
  CC(C)=C(C)C.CF   ΔE +31.0 kcal/mol
  C=C(C)C.CC(C)F   ΔE +23.6 kcal/mol
  C=C(C)F.CC(C)C   ΔE +25.3 kcal/mol
  CC(C)(F)C1(C)CC1.[H][H]   ΔE +41.0 kcal/mol

---

Reactions of CCCC(=O)C(C)(F)NCC
  C=C.C=C(O)C(C)(F)NCC   ΔE +35.0 kcal/mol
  C=CC.CCNC(C)(F)C=O   ΔE +30.5 kcal/mol
  C=C(F)NCC.CCCC=O   ΔE +29.5 kcal/mol

---

Reactions of C=NCOC1=C(O)CC(Cl)=N1
  C=NCC1(O)CC(Cl)=NC1=O   ΔE -24.9 kcal/mol
  C=NCOC1=NC(Cl)C=C1O   ΔE -7.0 kcal/mol
  C=NCOC1=NC(Cl)=CC1O   ΔE +0.3 kcal/mol
  C=NCO/C(C=O)=N/C(=C)Cl   ΔE +12.6 kcal/mol
  C=NCOC1=NC(Cl)CC1=O   ΔE -15.1 kcal/mol